Isomers by computed energy, kJ/mol (electronic energies, gas phase; best shapes found; from a machine-learned potential, ±1.9 kJ/mol)

C#C[PH](=N)OC < CONP1C=C1 < C#CPNOC
0, 191, 200

---

C#CCC(=O)CN < C=C1CC1(O)C=N < C#CC/C(O)=C\N
0, 44, 45